Computed reactions and their energies (gas phase, no zero-point energy; reactants and products apart; from a machine-learned potential, ±0.6 kcal/mol)

From CCO.CS(=O)CC=O

| product | reaction energy (kcal/mol) |
|---|---|
| CCOC(O)CS(C)=O | -15 |

---

From CCO.O=CCC=O

| product | reaction energy (kcal/mol) |
|---|---|
| CCOC(O)CC=O | -17 |

---

From CC(=O)Oc1ccccc1.CCO

| product | reaction energy (kcal/mol) |
|---|---|
| CCOC(C)(O)Oc1ccccc1 | -2 |
| CCOC1C=CC=C(OC(C)=O)C1 | 16 |
| CCO[C@@H]1C=CC=C[C@H]1OC(C)=O | 17 |
| CC(=O)OC1=CC=CC[C@@H]1[C@@H](C)O | 8 |
| CC(=O)O[C@H]1C=C[C@H](CCO)C=C1 | 10 |
| CC(=O)OC1=CC(CCO)C=CC1 | 11 |

---

From CCO.O=CCB(O)O

| product | reaction energy (kcal/mol) |
|---|---|
| CCOC(O)CB(O)O | -11 |
| CB(O)O.CCOC=O | -8 |

---

From C=[O+][O-].CC(C)=O

| product | reaction energy (kcal/mol) |
|---|---|
| CC1(C)OCOO1 | -53 |

---

From C=[O+][O-].O=CCCO

| product | reaction energy (kcal/mol) |
|---|---|
| OCCC1OCOO1 | -53 |
| O=CCCOCOO | -48 |
| OC/C=C\OCOO | -37 |

---

From C=[O+][O-].O=CCc1ccncc1

| product | reaction energy (kcal/mol) |
|---|---|
| c1cc(CC2OCOO2)ccn1 | -55 |
| O=CCc1cc[n+](CO[O-])cc1 | -11 |
| O=CCC1=CC2OOCN2C=C1 | -31 |
| O=CC[C@@]12C=CN=C[C@@H]1COO2 | -35 |
| O=CCC1=CC=N[C@@H]2COO[C@H]12 | -36 |

---

From CC=O.O=CO

| product | reaction energy (kcal/mol) |
|---|---|
| CC(O)OC=O | -14 |
| C=COC(O)O | 10 |